[4+2] cycloaddition, calculated (gas phase, electronic energies; relative to separate molecules; from a machine-learned potential, ±0.04 eV)

reaction energy, barrier in eV
C=C(F)C1CC1.C=CC(=S)C#N → N#CC1=CCCC(F)(C2CC2)S1: -1.93, 0.59
N#CC=C1C=C1.N/C(Cl)=N\S → N#C[C@@H]1C2=C[C@@H]2N(S)[C@@]1(N)Cl: -0.29, 0.82
C=C1NN1CC.FC1=NCN=N1 → CCN1NC12CN1CN2C(F)=N1: -0.64, 1.33
CC(F)/C=C/N.Cc1nsc(Br)c1Cl → CC1=C(Cl)[C@@]2(Br)SN1[C@@H](N)[C@@H]2[C@H](C)F: 0.34, 1.44
C#C/C(Br)=C/O.O=C1NSSN1 → OC1OC2(C=C=C1Br)NSSN2: 0.46, 1.49
C=C=C=C[SiH3].O=C=C/C=C\Cl → O=C1[C@@H]([SiH3])C#CC[C@@H]1/C=C\Cl: -0.63, 1.62
C=C=C=C[SiH3].O=C=C/C=C\Cl → O=C=C[C@@H]1CC#C[C@@H]([SiH3])[C@@H]1Cl: -0.43, 1.65
C=C(Br)C#CS.NPCSC=O → NPCSC1CC(Br)=C=C(S)O1: 0.15, 1.71
C=C(Br)C#CS.NPCSC=O → NPCSC1OCC(Br)=C=C1S: 0.20, 1.71
C#C/C(Br)=C/O.O=C1NSSN1 → OC1C(Br)=C=COC12NSSN2: 0.53, 1.92